Calculated reactions (gas phase, no zero-point energy; closed-shell steps only; machine-learned potential)

reactant: CC(=O)C(C)(O)CO
product: C/C(O)=C(/C)O.C=O
barrier: 44 ± 1 kcal/mol

reactant: CC(=O)C(C)(O)CO
product: C[C@]1(O)O[C@]1(C)CO
barrier: 50 ± 1 kcal/mol

reactant: CC(=O)C(C)(O)CO
product: C=C(O)C(C)(O)CO
barrier: 74 ± 1 kcal/mol

reactant: CC(=O)C(C)(O)CO
product: C=C(CO)C(C)=O.O
barrier: 74 ± 1 kcal/mol

reactant: CC(=O)C(C)(O)CO
product: CC(=O)/C(C)=C/O.O
barrier: 82 ± 1 kcal/mol

reactant: CC(=O)C(C)(O)CO
product: C=O.CC(=O)C(C)O
barrier: 103 ± 1 kcal/mol

reactant: CC(=O)C(C)(O)CO
product: CC(=O)C(C)=O.CO
barrier: 104 ± 1 kcal/mol

reactant: CC(=O)C(C)(O)CO
product: CCC(O)(O)C(C)=O
barrier: 106 ± 1 kcal/mol

reactant: CC1OC12CC2
product: C=CC1(O)CC1
barrier: 57 ± 1 kcal/mol

reactant: CC1OC12CC2
product: CC(=O)C1CC1
barrier: 59 ± 2 kcal/mol

reactant: CC1OC12CC2
product: CC(O)C1=CC1
barrier: 76 ± 1 kcal/mol